Calculated reaction energies (gas phase, no zero-point energy; products apart; closed-shell steps only; machine-learned potential, ±1.8 kJ/mol)

**CC/C=N/CN**
- C=N.CCC=N: energy change +87 kJ/mol
- C/C=C/NCN: energy change +17 kJ/mol  ([1,3] hydrogen shift)
- C=N/C=C/C.N: energy change +69 kJ/mol  (loss of ammonia)
- CCC#N.[CH]N.[H][H]: energy change +297 kJ/mol
- CC/C=N/C=N.[H][H]: energy change +112 kJ/mol  (loss of hydrogen)